[1,3] shift of a group, calculated barrier and reaction energy (gas phase, electronic energies; closed-shell steps only; from a machine-learned potential)

(barrier, reaction energy; kcal/mol)
CC(C)=CN(C)[SiH3] | C/N=C\C(C)(C)[SiH3] | 57.3 ± 0.5 | 15.3 ± 0.5
CN=C=C(S)/C(C)=N/C | C/N=C(\C)C(C)(S)C#N | 50.7 ± 2.1 | -24.6 ± 0.6
C/C=C(\OCC)C(C)Cl | CC[C@@H](C)C(=O)[C@@H](C)Cl | 75.9 ± 2.1 | -20.8 ± 0.6
CC(Cl)N=C=C=C(F)Br | C/C=N/C(Cl)=C=C(F)Br | 45.1 ± 0.6 | -1.8 ± 0.6
C=C1CCN1C(F)F | FC(F)N=C1CCC1 | 58.5 ± 2.1 | -5.4 ± 0.6
O[C@@H]1O[C@H]1N=C=S | OC1C=NC(=S)O1 | 43.0 ± 0.5 | -15.5 ± 0.5
OCC([SiH3])C=[OH+] | OC/C=C\[OH+][SiH3] | 26.4 ± 0.4 | -6.5 ± 0.4
C#C/C(C)=C(\OC)SCC | C#CC(C)(C)C(=O)SCC | 53.2 ± 2.1 | -27.8 ± 0.7
C[C@@H]1CC=C(Cl)[C@H]1O | C[C@H]1C=C(Cl)[C@H](O)C1 | 70.4 ± 0.6 | 0.4 ± 0.6
C=C(CC)C(C)[SiH](N)N | C/C=C(/CC)C[SiH](N)N | 46.1 ± 0.6 | -1.8 ± 0.6